Computed reactions, easiest found (gas phase, no zero-point energy; relative to separate molecules; products apart, ions in contact; closed-shell steps only)

Start: C[C@@](O)(F)SC[C@H]1CO1
→ CC(=O)SCC1CO1.F: energy change 3.4 ± 0.6 kcal/mol   barrier 43.2 ± 0.6 kcal/mol
→ CC(=O)F.SCC1CO1: energy change 6.5 ± 0.6 kcal/mol   barrier 48.6 ± 0.6 kcal/mol
→ C[C@]1(F)O[C@H](CO)CS1: energy change -20.0 ± 0.6 kcal/mol   barrier 51.6 ± 0.6 kcal/mol
→ CC(O)(F)S/C=C/CO: energy change -6.6 ± 0.6 kcal/mol   barrier 63.9 ± 0.6 kcal/mol
→ CC(O)(F)SCCC=O: energy change -15.6 ± 0.6 kcal/mol   barrier 66.7 ± 2.1 kcal/mol
→ CC(=O)CSC(C)(O)F: energy change -27.5 ± 0.6 kcal/mol   barrier 67.9 ± 2.1 kcal/mol
→ C=C(F)SCC1CO1.O: energy change 28.5 ± 0.6 kcal/mol   barrier 85.2 ± 0.6 kcal/mol
Start: CN[SiH](N)/C(F)=N/C#N
→ CN[SiH](N)F.[C-]#[N+]C#N: energy change -9.9 ± 0.6 kcal/mol   barrier 28.4 ± 0.6 kcal/mol
→ CN[Si@@]1(N)[C@@H](F)N1C#N: energy change 1.6 ± 0.6 kcal/mol   barrier 56.3 ± 0.6 kcal/mol
→ CN[Si-]=[NH2+].N#CN[C]F: energy change 67.8 ± 0.6 kcal/mol   barrier 70.6 ± 0.7 kcal/mol
Start: CCNC(C)(CN)C(Br)Br
→ CC/[NH+]=C(\C)C(Br)CN.[Br-]: energy change -8.7 ± 0.8 kcal/mol   barrier 44.7 ± 0.7 kcal/mol
→ CCN[C@@H](C)[C@H](N)C(Br)Br: energy change 1.7 ± 0.7 kcal/mol   barrier 93.3 ± 0.7 kcal/mol
Start: C=CC(=C)OC.C[Si](C)(Cl)COC(F)(F)F
→ C=C(CCC[Si](C)(Cl)COC(F)(F)F)OC: energy change -19.2 ± 1.1 kcal/mol   barrier 88.8 ± 1.2 kcal/mol
Start: C[C@@]1(O)S[SiH2][C@H]1Cl
→ CC(=O)C(Cl)[SiH2]S: energy change -8.3 ± 0.5 kcal/mol   barrier 25.4 ± 0.5 kcal/mol
→ C/C(O)=C\Cl.[SiH2]=S: energy change 30.7 ± 0.5 kcal/mol   barrier 26.3 ± 0.5 kcal/mol
→ CC(=S)C(Cl)[SiH2]O: energy change -14.8 ± 0.5 kcal/mol   barrier 40.3 ± 0.5 kcal/mol
→ CC(=O)S[SiH2]CCl: energy change -11.7 ± 0.5 kcal/mol   barrier 79.5 ± 0.5 kcal/mol
Start: C=CN(C)C.C[Si](C)(Cl)C[SiH3]
→ C=C.CN(C)[SiH2]C[Si](C)(C)Cl: energy change -16.8 ± 0.8 kcal/mol   barrier 53.3 ± 0.8 kcal/mol
→ C[C@@H](C[Si@](C)(Cl)C[SiH3])N(C)C: energy change -14.6 ± 0.8 kcal/mol   barrier 58.1 ± 0.8 kcal/mol
→ C[C@@H](C[Si@@](C)(Cl)C[SiH3])N(C)C: energy change -15.7 ± 0.8 kcal/mol   barrier 58.9 ± 0.8 kcal/mol
→ C=CN(C)C[Si](C)(C)Cl.C[SiH3]: energy change 4.8 ± 0.8 kcal/mol   barrier 86.0 ± 0.8 kcal/mol
→ C.C=CN(C)[SiH2]C[Si](C)(C)Cl: energy change -30.7 ± 0.8 kcal/mol   barrier 89.5 ± 0.8 kcal/mol
→ CN(C)/C=C\[SiH3].C[Si](C)(C)Cl: energy change 2.0 ± 0.8 kcal/mol   barrier 95.5 ± 0.8 kcal/mol
Start: C[Si](C)(Cl)CB(O)O.Cl
→ C[Si](C)(Cl)CB(O)Cl.O: energy change 8.9 ± 0.6 kcal/mol   barrier 17.9 ± 0.6 kcal/mol
→ C[Si](C)(C)Cl.OB(O)Cl: energy change -14.9 ± 0.6 kcal/mol   barrier 34.9 ± 0.6 kcal/mol
→ C.C[Si](Cl)(Cl)CB(O)O: energy change -25.4 ± 0.6 kcal/mol   barrier 40.1 ± 0.6 kcal/mol
→ CB(O)O.C[Si](C)(Cl)Cl: energy change -19.0 ± 0.6 kcal/mol   barrier 47.6 ± 0.6 kcal/mol
Start: CNC(C)(OC)N(C)OC#N
→ C=NC(C)(NC)OC.N=C=O: energy change -43.9 ± 0.8 kcal/mol   barrier 22.2 ± 0.8 kcal/mol
Start: C=[N+](C)[O-].COCC[Si](C)(C)Cl
→ COCC[Si](C)(Cl)CCN(C)O: energy change -17.5 ± 0.8 kcal/mol   barrier 42.9 ± 0.8 kcal/mol
→ C=NC.COCCO[Si](C)(C)Cl: energy change -54.3 ± 0.8 kcal/mol   barrier 46.4 ± 0.8 kcal/mol
→ COCN(C)OCC[Si](C)(C)Cl: energy change -14.0 ± 0.8 kcal/mol   barrier 82.2 ± 0.8 kcal/mol
→ CON(C)COCC[Si](C)(C)Cl: energy change -14.6 ± 0.8 kcal/mol   barrier 83.8 ± 0.8 kcal/mol
Start: C[Si](C)(Cl)CS(C)(=O)=O.c1c[nH]cn1
→ C[Si](C)(Cl)CS(C)(=O)(O)n1ccnc1: energy change 48.1 ± 1.0 kcal/mol   barrier 49.8 ± 1.0 kcal/mol
→ C[Si](C)(Cl)C=S(C)(=O)OC1CN=CN1: energy change 39.2 ± 1.0 kcal/mol   barrier 54.8 ± 1.0 kcal/mol
→ C[Si](C)(Cl)CS(C)(=O)(O)c1cnc[nH]1: energy change 54.0 ± 1.0 kcal/mol   barrier 74.5 ± 1.0 kcal/mol
→ C[Si]1(Cl)CC2N=CNC2S(C)(=O)(O)C1: energy change 58.0 ± 1.0 kcal/mol   barrier 108.5 ± 1.1 kcal/mol
Start: C[Si](C)(Cl)CC1CC1.S
→ CCC(S)C[Si](C)(C)Cl: energy change -27.8 ± 0.6 kcal/mol   barrier 54.9 ± 0.6 kcal/mol
Start: C=C[C@@]12OC[C@@H](Br)[C@@H]1C[C@H]2C
→ C=CC[C@@H]1/C(=C\C)OC[C@H]1Br: energy change -2.9 ± 0.8 kcal/mol   barrier 43.8 ± 0.8 kcal/mol
→ C=CC[C@@H]1/C(=C/C)OC[C@H]1Br: energy change -5.2 ± 0.8 kcal/mol   barrier 51.5 ± 0.8 kcal/mol